Loss of methanol, calculated (gas phase, no zero-point energy; products apart; closed-shell steps only; ±0.6 kcal/mol)

barrier, reaction energy in kcal/mol
CCOC(N)(C=O)OC | CCOC(=N)C=O.CO | 54.5 | 9.4
COC(N)(CN)C(C)=O | CC(=O)C(=N)CN.CO | 56.0 | 13.6
CO[C@@]1(N)C[C@@]1(C)[C@H](C)N | CO.C[C@H](N)[C@]1(C)CC1=N | 62.7 | 27.2
C/N=C(\C)OC(N)(F)OC | C/N=C(\C)OC(=N)F.CO | 64.2 | 21.1
CCCC(C)(C#N)OC | CC/C=C(\C)C#N.CO | 71.2 | 14.5
OC/C(O)=C\SSCF | CO.O=C=CSSCF | 102.9 | 20.6